Calculated reaction energies (gas phase, electronic energies; reactants and products apart; closed-shell steps only; from a machine-learned potential, ±0.6 kcal/mol)

Reactions of FC1CCCCO1

| product | reaction energy (kcal/mol) | kind |
|---|---|---|
| C1=COCCC1.F | 18.2 | loss of hydrogen fluoride |
| O=CCCCCF | 10.1 |  |
| C1C[C@H]2OC[C@@H]12.F | 49.4 | loss of hydrogen fluoride |
| C=CCCC(O)F | 11.5 |  |
| OCCC/C=C\F | 22.7 |  |
| OCCC/C=C/F | 23.8 |  |
| CCCCC(=O)F | -10.6 |  |
| FCC1CCCO1 | 11.9 |  |
| OCC[C@H]1C[C@H]1F | 30.5 |  |

Reactions of CSC(N)(O)C(C)(C)[SiH3]

| product | reaction energy (kcal/mol) | kind |
|---|---|---|
| CC(C)([SiH3])C(N)=O.CS | -5.0 | loss of methanethiol |
| CSC(=O)C(C)(C)[SiH3].N | -4.6 | loss of ammonia |
| CC(C)([SiH3])C(=N)O.CS | 5.6 | loss of methanethiol |
| CSC(=N)C(C)(C)[SiH3].O | 5.1 | loss of water |
| CC(C)[SiH3].CSC(N)=O | -7.8 |  |
| CC(C)([SiH3])C(N)=S.CO | 9.9 | loss of methanol |

Reactions of N=CC=C=CO.ON1CC2=C1C2

| product | reaction energy (kcal/mol) | kind |
|---|---|---|
| N=CC#C[C@H](O)[C@@]12C[C@@H]1N(O)C2 | -86.8 | addition |

Reactions of COC#CNC(=O)OC

| product | reaction energy (kcal/mol) | kind |
|---|---|---|
| COc1[c-][nH+]c(OC)o1 | 22.6 | ring closure (ring of 5) |
| COC#C/N=C(/O)OC | 17.7 | [1,3] hydrogen shift |
| COC(=O)[NH+]=C=C(C)[O-] | -13.6 | [1,2] shift of a group |
| COc1cnc(OC)o1 | -27.6 |  |

Reactions of CC(N)(C[SiH3])NCO

| product | reaction energy (kcal/mol) | kind |
|---|---|---|
| C=O.CC(N)(N)C[SiH3] | 16.1 | loss of formaldehyde |
| C/C(C[SiH3])=N/CO.N | 9.9 | loss of ammonia |
| CC(=N)C[SiH3].NCO | 11.7 |  |
| C=NC(C)(N)C[SiH3].O | 11.7 | loss of water |

Reactions of C=CC(C)(F)C=O

| product | reaction energy (kcal/mol) | kind |
|---|---|---|
| C=CC(=C)C=O.F | 10.0 | loss of hydrogen fluoride |
| C=C=C(C)C=O.F | 19.1 | loss of hydrogen fluoride |
| C#C.C/C(F)=C\O | 50.0 | loss of acetylene |
| C=CC(C)=C=O.F | 9.9 | loss of hydrogen fluoride |